Easiest reactions found, calculated (gas phase, no zero-point energy; products apart)

From C=C/C(CN)=N/C

| product | barrier (kcal/mol) | reaction energy (kcal/mol) | kind |
|---|---|---|---|
| CN1CC=C1CN | 44.2 ± 0.5 | 14.5 ± 0.5 | ring closure (ring of 4) |
| C=N.CC=C=NC | 61.0 ± 0.5 | 26.8 ± 0.5 |  |
| C=C=C(CN)NC | 65.6 ± 0.5 | 14.0 ± 0.5 | [1,3] hydrogen shift |
| C=N/C(=C\C)CN | 68.4 ± 0.5 | -2.7 ± 0.5 | [1,5] hydrogen shift |
| C/N=C1\CNC1C | 73.0 ± 0.5 | 3.4 ± 0.5 |  |
| C=C/C=N\C.C=N | 84.2 ± 2.1 | 21.8 ± 0.5 |  |